Isomers by computed energy, kcal/mol (electronic energies, gas phase; best shapes found)

isomer,energy
N=C(N)[C@]1(CO)CN[C@H]1F,0.0
C=NC(F)C(CO)=C(N)N,5.0 ± 0.7
NC1(N)OC[C@]12CN[C@H]2F,17.1 ± 0.7

isomer,energy
POC1=CCCB1Cl,0.0
ClPOC1=CCCB1,13.6 ± 0.6
ClPOC1BC=CC1,17.8 ± 0.6
B/C(=C\C=C)OPCl,39.5 ± 0.6
P=[O+]C1=[BH-]CCC1Cl,58.9 ± 2.1

isomer,energy
C=C/C=C1/CC=C1F,0.0
C=C/C(F)=C1\C=CC1,1.7 ± 0.6
C=CC#C/C=C\CF,6.7 ± 0.6
C=CC=C=C(F)C=C,7.5 ± 0.6
FC1=C2C=CCCC12,20.4 ± 0.6
C=C=C(F)C1=CC1C,41.1 ± 0.6

isomer,energy
C=CC(=C)C(=C)N,0.0
C/C=C1/CCC1=N,1.0 ± 0.5
C=CC1=C(N)CC1,3.9 ± 0.5
C=CC(=C=N)CC,5.0 ± 0.5
NC12CC=C1CC2,41.0 ± 0.5

isomer,energy
O=C(O)C1CCN=N1,0.0
OC(O)=C1CCN=N1,15.2 ± 0.6
O=C([O-])C1CCN=[NH+]1,27.8 ± 0.6
OC1(O)C2CC=NN21,33.6 ± 0.6

isomer,energy
C/C=C1\CC1=C=C=S,0.0
CC1C(=C=S)C2=C1C2,42.8 ± 0.6
C[C@]12C(=S)[C@H]1C1=C2C1,57.7 ± 0.6

isomer,energy
N/N=C/CCC(S)=C=CON,0.0
N/N=C\CCC(S)=C=CON,0.6 ± 0.8
NOC#CC1(S)CCCN1N,8.8 ± 0.8
NNCCCC(=S)C#CON,17.9 ± 0.8

isomer,energy
CN[C@H]1CO[C@@](S)(C(=O)O)C1,0.0
CNC(C)COC(=S)C(=O)O,6.2 ± 0.8
CNC(/C=C(/S)C(=O)O)CO,7.1 ± 0.8
CN1[C@H]2CO[C@](S)(C2)C1(O)O,8.0 ± 0.8
CNC(CO)CC(=S)C(=O)O,9.3 ± 0.8
C[NH2+][C@H]1[CH-]O[C@@](S)(C(=O)O)C1,67.2 ± 0.8

isomer,energy
O=C1CC(=O)C(O)C1,0.0
CC1(C=O)CC(=O)O1,6.8 ± 0.3
O=C1C[C@]2(C[C@@H]2O)O1,31.4 ± 0.3

isomer,energy
CCC(C)(S)/N=C/N,0.0
CCC(C)(S)NC=N,1.7 ± 0.6
CCC(C)([S-])NC=[NH2+],11.4 ± 0.6